Calculated reactions (gas phase, no zero-point energy; relative to separate molecules; closed-shell steps only; from a machine-learned potential)

CO[C@@H](C)OC[C@H]1C=C1C
- C=C(C)/C=C/OC(C)OC: Ea = 70.0 ± 0.4 kcal/mol
C=C=COB(/N=C/C)N(C)Cl
- C=C=COB(NC=C)N(C)Cl: Ea = 68.1 ± 0.8 kcal/mol  ([1,3] hydrogen shift)
CCC=C(F)F.N=CC1CCO1
- C/C=C\C(F)(F)[C@@H](N)[C@H]1CCO1: Ea = 38.8 ± 0.8 kcal/mol  (addition)
COC1(C)CPCO1
- C=PCC(C)(O)OC: Ea = 60.0 ± 0.6 kcal/mol
- C=C(CPCO)OC: Ea = 60.8 ± 0.6 kcal/mol
- CC1=CPCO1.CO: Ea = 64.8 ± 0.6 kcal/mol  (loss of methanol)
- C=C1CPCO1.CO: Ea = 65.2 ± 0.6 kcal/mol  (loss of methanol)
- COCPCC(C)=O: Ea = 75.0 ± 0.6 kcal/mol
C=C(N)C(=C)PNC
- C=C(N)C(C)=P.C=N: Ea = 47.7 ± 0.6 kcal/mol
- C=C1PN(C)C1(C)N: Ea = 50.0 ± 0.6 kcal/mol
CC[SiH](C[SiH3])NC
- C=[Si](CC)NC.[SiH4]: Ea = 61.2 ± 0.5 kcal/mol
- C=[SiH2].CC[SiH2]NC: Ea = 69.3 ± 0.5 kcal/mol
- CC/[SiH]=N/C.C[SiH3]: Ea = 80.8 ± 0.5 kcal/mol
- CC/[SiH]=N\C.C[SiH3]: Ea = 81.3 ± 0.5 kcal/mol
- C/N=[SiH]\C[SiH3].CC: Ea = 82.0 ± 0.5 kcal/mol  (loss of ethane)
- C/N=[SiH]/C[SiH3].CC: Ea = 82.2 ± 0.5 kcal/mol  (loss of ethane)
- C=C.CN[SiH2]C[SiH3]: Ea = 85.5 ± 0.5 kcal/mol  (loss of ethylene)
- C/C=[SiH]/NC.C[SiH3]: Ea = 92.0 ± 0.5 kcal/mol
- C.CC[Si](=N)C[SiH3]: Ea = 105.3 ± 0.5 kcal/mol  (loss of methane)